Calculated reactions (electronic energies, gas phase; products apart)

reactant: C[C@H:2](N=[CH2:1])[C@@H:3](C)[NH2:4]
product: C/[CH:2]=N/[CH3:1].C[CH:3]=[NH:4]
bonds: broken C2-C3, N4-H5; formed C1-H5
reaction energy: 16.5 ± 0.5 kcal/mol
barrier: 49.2 ± 0.5 kcal/mol

reactant: C=N[C@@H](C)[C@@H:1]([CH3:2])[NH2:3]
product: C=NC(C)[CH:1]=[NH:3].[CH4:2]
bonds: broken C1-C2, N3-H4; formed C2-H4
reaction energy: 17.3 ± 0.5 kcal/mol
barrier: 86.5 ± 2.1 kcal/mol

reactant: C=N[C@@H:1](C)[C@@H:2](C)[NH2:3]
product: C=N[CH2:1]C.C[CH:2]=[NH:3]
bonds: broken C1-C2, N3-H4; formed C1-H4
reaction energy: 20.5 ± 0.5 kcal/mol
barrier: 100.6 ± 0.5 kcal/mol